Isomers, calculated energies in kJ/mol (gas phase, electronic energies; best shapes found; ±3 kJ/mol)

isomer,energy
C=C/C=C/C(O)SCC,0
CCS[C@H](O)[C@H]1C=CC1,39
C=CC[C@H]1O[C@@H]1SCC,61